Calculated reactions, lowest barriers found (electronic energies, gas phase; products apart; from a machine-learned potential)

C=C(S)C(O)=C=CO

| product | barrier (kJ/mol) | reaction energy (kJ/mol) |
|---|---|---|
| C=C1SC1(O)/C=C/O | 85 ± 2 | -34 ± 2 |
| CC(=[SH+])C(O)=C=C[O-] | 179 ± 2 | +110 ± 2 |
| C#CC(=O)C(=C)S.O | 180 ± 2 | +23 ± 2 |
| C=C(S)/C(O)=C\C=O | 185 ± 2 | -99 ± 2 |
| C#C/C(O)=C(/S)CO | 258 ± 2 | +5 ± 2 |


C=CN/C(=C/Cl)CO

| product | barrier (kJ/mol) | reaction energy (kJ/mol) |
|---|---|---|
| OC[C-]1[NH+]=CCC1Cl | 172 ± 2 | +45 ± 2 |
| CC1N/C(=C/Cl)CO1 | 227 ± 2 | -48 ± 2 |
| C=CNC1(CCl)CO1 | 239 ± 2 | +41 ± 2 |
| C=C/N=C(\CO)CCl | 251 ± 2 | -3 ± 2 |
| C/C=N/C(=C/Cl)CO | 277 ± 2 | -15 ± 2 |
| OCC1=NCCC1Cl | 309 ± 2 | -98 ± 2 |


C=C1OCC1(S)CC(C)=O

| product | barrier (kJ/mol) | reaction energy (kJ/mol) |
|---|---|---|
| CC(=O)C[C@]12CO[C@@]1(C)S2 | 170 ± 3 | +2 ± 3 |
| C=C(C)O.C=C1OCC1=S | 176 ± 3 | +133 ± 3 |
| C=C1C[C@]2(S)CO[C@]2(C)O1 | 228 ± 3 | -26 ± 3 |
| C=C(OC)C(=S)CC(C)=O | 301 ± 3 | -11 ± 3 |
| C=C1OCC1(S)/C=C(/C)O | 301 ± 3 | +44 ± 3 |


CP(N)C(F)(Br)OC=S

| product | barrier (kJ/mol) | reaction energy (kJ/mol) |
|---|---|---|
| CP(=[NH2+])=C([O-])F.S=CBr | 167 ± 3 | 0 ± 3 |
| CP(N)C(F)(Br)SC=O | 219 ± 3 | -28 ± 3 |
| CP(=[NH2+])=C([O-])Br.FC=S | 221 ± 3 | +8 ± 3 |
| CP(N)C(F)Br.O=C=S | 244 ± 9 | -94 ± 3 |
| C=PC(F)(Br)OC=S.N | 264 ± 3 | +157 ± 3 |
| NP1C[C@H](S)O[C@@]1(F)Br | 276 ± 3 | -46 ± 3 |